Isomers, calculated energies in kcal/mol (gas phase, electronic energies; best shapes found; ±0.4 kcal/mol)

C=C1OC(C)C(=O)OC1=O  0.0
C=CC(=O)OCC(=O)C=O  16.5
C/C=C1/OCC(=O)C(=O)O1  19.7
CC1OC(=C=O)COC1=O  28.4
C=CC(=O)OCC(O)=C=O  30.2
CC(O)C(=O)OC=C=C=O  32.9
CC(C=O)OC(=C=O)C=O  41.3
CC(=C=O)OC(=C=O)CO  66.8